Calculated reaction path (gas phase, electronic energies; machine-learned potential, ±2 kJ/mol)

N[C@H]1CCO[C@H]2C=C12 → NC(CC=O)C1=CC1

17
reactant, positions in Å
N -0.562 0.037 -2.068
C 0.194 0.655 -0.987
C -0.744 1.141 0.147
C -0.981 0.071 1.213
O 0.181 -0.185 2.004
C 1.330 -0.387 1.205
C 1.349 -1.466 0.175
C 1.111 -0.246 -0.244
H -0.989 -0.820 -1.736
H 0.060 -0.229 -2.819
H 0.722 1.514 -1.400
H -0.294 2.005 0.636
H -1.693 1.447 -0.295
H -1.336 -0.857 0.749
H -1.741 0.398 1.917
H 2.212 -0.050 1.732
H 1.250 -2.519 -0.024

17
transition state, 212 kJ/mol above the reactant
N -0.314 0.289 -2.212
C 0.299 0.657 -0.945
C -0.902 0.988 0.106
C -0.873 0.201 1.356
O 0.283 0.256 2.015
C 1.292 -0.497 1.145
C 0.554 -1.519 0.341
C 1.116 -0.373 -0.274
H -0.711 -0.639 -2.130
H 0.401 0.229 -2.925
H 0.848 1.583 -1.092
H -0.718 2.029 0.372
H -1.856 0.908 -0.409
H -0.581 -1.209 0.679
H -1.761 -0.038 1.926
H 2.207 -0.559 1.708
H 0.632 -2.580 0.158

17
product, -10 kJ/mol relative to the reactant
N 0.100 0.853 -1.917
C 0.276 0.733 -0.471
C -1.049 1.098 0.204
C -0.934 1.066 1.703
O -0.946 2.053 2.397
C 1.569 -1.459 0.448
C 0.307 -2.076 -0.103
C 0.719 -0.625 -0.059
H -0.571 0.161 -2.233
H 0.971 0.643 -2.386
H 1.033 1.458 -0.170
H -1.351 2.093 -0.114
H -1.804 0.370 -0.107
H -0.452 -2.441 0.584
H -0.812 0.066 2.159
H 2.508 -1.657 0.929
H 0.350 -2.613 -1.046

Changing bonds at start, saddle and product (Å; atoms numbered as listed): C4–H14 1.10, 1.59, 3.71; O5–C6 1.42, 1.53, 4.74; C7–H14 2.81, 1.22, 1.09